Computed activation energies (electronic energies, gas phase; relative to separate molecules; from a machine-learned potential)

# CCBSCOC
  BSCOC.C=C   barrier 189 ± 2 kJ/mol  (loss of ethylene)
  C=O.CCBSC   barrier 341 ± 2 kJ/mol  (loss of formaldehyde)
  C.CCBSC=O   barrier 375 ± 9 kJ/mol  (loss of methane)
  CC(C)BSCO   barrier 419 ± 9 kJ/mol

* * *

# CC1C=C(F)C(C)(C)N1S
  CC1C=C(F)C(C)(C)[NH+]1[S-]   barrier 176 ± 3 kJ/mol  ([1,2] hydrogen shift)
  C.Cc1cc(F)c(C)n1S   barrier 296 ± 3 kJ/mol  (loss of methane)

* * *

# CCC(N)Cl
  CCC=N.Cl   barrier 105 ± 2 kJ/mol  (loss of hydrogen chloride)
  C/C=C/N.Cl   barrier 325 ± 2 kJ/mol  (loss of hydrogen chloride)
  C/C=C\N.Cl   barrier 328 ± 2 kJ/mol  (loss of hydrogen chloride)
  CCC(=N)Cl.[H][H]   barrier 450 ± 2 kJ/mol  (loss of hydrogen)

* * *

# COC(=O)C(O)(F)OC=O
  COC(=O)C(=O)F.O=CO   barrier 81 ± 3 kJ/mol  (loss of formic acid)
  COC(=O)C(=O)O.O=CF   barrier 199 ± 3 kJ/mol
  COC(=O)C(=O)OC=O.F   barrier 204 ± 3 kJ/mol  (loss of hydrogen fluoride)
  CO[C@H]1OC(=O)[C@@](O)(F)O1   barrier 246 ± 3 kJ/mol

* * *

# N#CSC1=C(CON)NC1
  C=C(SC#N)C(=N)CON   barrier 125 ± 3 kJ/mol  (ring opening)

* * *

# C=C(CC([O-])[Si](C)(C)C)S(C)(=O)=O
  C=C(CC(O)[Si](C)(C)C)S(=C)(=O)[O-]   barrier 15 ± 4 kJ/mol  ([1,6] hydrogen shift)
  C[Si](C)(C)C1CC(=S(C)(=O)[O-])CO1   barrier 44 ± 4 kJ/mol  (ring closure (ring of 5))
  C=C([CH-]C(O)[Si](C)(C)C)S(C)(=O)=O   barrier 139 ± 4 kJ/mol  ([1,3] hydrogen shift)
  C=C(CC(OC)[Si](C)(C)C)S(=O)[O-]   barrier 221 ± 4 kJ/mol  ([1,5] shift of a group)

* * *

# C#CC#CSC.N#CSN=N
  CSC1=C=C=CC(SN=N)=N1   barrier 137 ± 3 kJ/mol  ([4+2] cycloaddition)

* * *

# C1=CP2CC2S1.CC(C)=CCF
  CC1(C)[C@H](CF)C[C@@H]2SC=CP21   barrier 196 ± 9 kJ/mol
  CC(C)(CCF)C12CP1C=CS2   barrier 324 ± 4 kJ/mol  (addition)